Retro-[4+2] cycloaddition, calculated (gas phase, no zero-point energy; products apart; closed-shell steps only; machine-learned potential, ±0.7 kcal/mol)

(barrier, reaction energy; kcal/mol)
- C=C1C=CSCC1(C)Cl → C=C(C)Cl.C=C=CC=S: 75.5, 57.2
- COC1CN=CCP1 → C=CN=C.COC=P: 57.2, 37.7
- C#CC1=C=C(OC)SCC1 → C#CC(=C)C#COC.C=S: 50.2, 42.1
- CO[C@@]1(C)OC(Br)=C[C@@H](C)O1 → C/C=C/C(=O)Br.COC(C)=O: 21.4, -11.5
- CC#CC1=C(C)NC=NC1C → C#N.CC#C/C(=C/C)C(C)=N: 56.5, 31.6
- CN1COC=C(Cl)C1Cl → C=NC.O=C/C(Cl)=C\Cl: 42.4, 28.3